Lowest calculated barriers found (gas phase, no zero-point energy; closed-shell steps only; from a machine-learned potential, ±0.6 kcal/mol)

C[C@@H](O)C1=C[C@@H]1C#N
→ CC(O)=C=CC=C=N: ΔE 3.5 kcal/mol, barrier 57.4 kcal/mol
→ CC(O)C#CCC#N: ΔE -13.4 kcal/mol, barrier 61.2 kcal/mol
→ C[C@H]1OC(=N)[C@H]2C=C21: ΔE 16.3 kcal/mol, barrier 69.6 kcal/mol
→ C[C@H]1O[C@@]12C[C@@H]2C#N: ΔE -3.1 kcal/mol, barrier 74.6 kcal/mol